Lowest calculated barriers found (gas phase, electronic energies; products apart)

{"reactant": "COC(C)/C(C)=C(\\C)S", "reactions_kcal_mol": [{"product": "C/C=C(\\C)C(C)S.C=O", "barrier": 50.7, "reaction_energy": 12.5, "error": 0.6, "type": "loss of formaldehyde"}, {"product": "CO[C@@H](C)[C@H](C)C(C)=S", "barrier": 51.0, "reaction_energy": -2.5, "error": 0.6}, {"product": "C=C(C(C)=S)C(C)OC.[H][H]", "barrier": 57.0, "reaction_energy": 34.1, "error": 0.6, "type": "loss of hydrogen"}, {"product": "C/C=C(/C)C(C)S.C=O", "barrier": 57.2, "reaction_energy": 13.1, "error": 0.7, "type": "loss of formaldehyde"}]}


{"reactant": "CN(C)CO[C@@H]1O[C@H]1S", "reactions_kcal_mol": [{"product": "CN(C)COC(O)C=S", "barrier": 36.3, "reaction_energy": -14.3, "error": 0.6}, {"product": "CN(C)COC(=O)CS", "barrier": 55.0, "reaction_energy": -38.1, "error": 2.1}]}